Computed activation energies (gas phase, no zero-point energy; relative to separate molecules; closed-shell steps only; from a machine-learned potential)

Reactant: C[C@@H]1CO[C@@H](C)C[C@@H]1N
Product: C=CC[C@H](N)[C@H](C)CO
Barrier: 73 ± 1 kcal/mol

Reactant: C[C@@H]1CO[C@@H](C)C[C@@H]1N
Product: C/C=C\[C@H](N)[C@H](C)CO
Barrier: 87 ± 1 kcal/mol

Reactant: C[C@@H]1CO[C@@H](C)C[C@@H]1N
Product: CCCOC(C)CC=N
Barrier: 105 ± 1 kcal/mol

Reactant: C[C@@H]1CO[C@@H](C)C[C@@H]1N
Product: CC(C=N)COC(C)C
Barrier: 110 ± 1 kcal/mol

Reactant: C[C@@H]1CO[C@@H](C)C[C@@H]1N
Product: C[C@@H]1COCCC[C@@H]1N
Barrier: 137 ± 2 kcal/mol

Reactant: C[C@@H]1N2C[C@]12O.C[C@@]12CO[C@@H]1S2
Product: CC1=C(S)OC1.CC1NCC1=O
Barrier: 40 ± 2 kcal/mol

Reactant: NC1(F)CSS1
Product: N=C(F)CSS
Barrier: 25 ± 1 kcal/mol

Reactant: NC1(F)CSS1
Product: [NH2+]=C(F)CS[S-]
Barrier: 29 ± 1 kcal/mol

Reactant: NC1(F)CSS1
Product: F.N=C1CSS1
Barrier: 40 ± 1 kcal/mol

Reactant: C#CC(C)[SiH3].CC(=O)SO
Product: CC([SiH3])=C=CC(C)(O)SO
Barrier: 35 ± 1 kcal/mol

Reactant: C#CC(C)[SiH3].CC(=O)SO
Product: C#C[C@@H](C)[SiH2]O[C@H](C)SO
Barrier: 39 ± 1 kcal/mol

Reactant: C#CC(C)[SiH3].CC(=O)SO
Product: C#CC(C)[SiH2]OSC(C)=O.[H][H]
Barrier: 40 ± 1 kcal/mol

Reactant: C#CC(C)[SiH3].CC(=O)SO
Product: CC(=O)SO/C=C/C(C)[SiH3]
Barrier: 50 ± 1 kcal/mol

Reactant: C=CC(=O)O.C[C@@H]1N[Si@H]1C
Product: C/C=C(/O)O[Si@@]1(C)N[C@H]1C
Barrier: 23 ± 1 kcal/mol

Reactant: C=CC(=O)O.C[C@@H]1N[Si@H]1C
Product: C[C@@H]1N[Si@@H](C)C[C@H]1C(=O)O
Barrier: 35 ± 1 kcal/mol

Reactant: C=CC(=O)O.C[C@@H]1N[Si@H]1C
Product: C=CC(O)(O)N1[C@@H](C)[Si@@H]1C
Barrier: 36 ± 1 kcal/mol

Reactant: C=CC(=O)O.C[C@@H]1N[Si@H]1C
Product: C[C@@H]1N[Si@@]1(C)CCC(=O)O
Barrier: 37 ± 1 kcal/mol

Reactant: C=CC(=O)O.C[C@@H]1N[Si@H]1C
Product: C=CC(=O)O[Si@@]1(C)N[C@H]1C.[H][H]
Barrier: 38 ± 1 kcal/mol

Reactant: C=CC(=O)O.C[C@@H]1N[Si@H]1C
Product: C=CC(=O)N1[C@@H](C)[Si@@H]1C.O
Barrier: 41 ± 1 kcal/mol

Reactant: C=C(SCCl)N(C)O
Product: C/C(SCCl)=[N+](/C)[O-]
Barrier: 26 ± 1 kcal/mol

Reactant: C=C(SCCl)N(C)O
Product: C/N=C(\CO)SCCl
Barrier: 55 ± 1 kcal/mol

Reactant: C=C(SCCl)N(C)O
Product: C=NC(=C)SCCl.O
Barrier: 61 ± 1 kcal/mol

Reactant: C=C(SCCl)N(C)O
Product: CN1OC1(C)SCCl
Barrier: 62 ± 1 kcal/mol

Reactant: C=C(SCCl)N(C)O
Product: C=C(O)N(C)SCCl
Barrier: 73 ± 1 kcal/mol

Reactant: C#C/N=C(/O)C(=O)C=C
Product: O=C1[C@@H]2CC=C=N[C@]12O
Barrier: 40 ± 1 kcal/mol

Reactant: C#C/N=C(/O)C(=O)C=C
Product: C#CN=C=O.CC=C=O
Barrier: 57 ± 1 kcal/mol

Reactant: C#C/N=C(/O)C(=O)C=C
Product: Oc1nc2oc1=CCC=2
Barrier: 69 ± 1 kcal/mol

Reactant: C=C1N[NH+]=C(N)[C@@H]2[BH2-][C@H]12
Product: BC1(N)C=CC(=C)NN1
Barrier: 22 ± 1 kcal/mol

Reactant: C=C1N[NH+]=C(N)[C@@H]2[BH2-][C@H]12
Product: C=C1N[NH2+]C(=N)[C@@H]2[BH2-][C@H]12
Barrier: 48 ± 1 kcal/mol

Reactant: C=C1N[NH+]=C(N)[C@@H]2[BH2-][C@H]12
Product: C=C1NN=C([NH3+])[C@@H]2[BH2-][C@H]12
Barrier: 49 ± 1 kcal/mol

Reactant: C=C1N[NH+]=C(N)[C@@H]2[BH2-][C@H]12
Product: CC1=N[NH+]=C(N)[C@@H]2[BH2-][C@H]12
Barrier: 53 ± 1 kcal/mol

Reactant: CPC(C)(C)C
Product: C.CP=C(C)C
Barrier: 88 ± 2 kcal/mol

Reactant: CPC(C)(C)C
Product: CP1CC1(C)C.[H][H]
Barrier: 90 ± 2 kcal/mol

Reactant: CPC(C)(C)C
Product: CC(C)P(C)C
Barrier: 111 ± 2 kcal/mol

Reactant: O/C=C\C=[OH+]
Product: O=CCC=[OH+]
Barrier: 58 ± 1 kcal/mol

Reactant: Nc1ccc(CPCCl)cc1
Product: N[C@H]1C=C[C@]2(C=C1)CP2CCl
Barrier: 64 ± 1 kcal/mol

Reactant: Nc1ccc(CPCCl)cc1
Product: N=C1C=CC(CPCCl)=CC1
Barrier: 84 ± 1 kcal/mol

Reactant: Nc1ccc(CP)cc1
Product: NC1=CCC2(C=C1)CP2
Barrier: 62 ± 2 kcal/mol

Reactant: Nc1ccc(CP)cc1
Product: N[C@H]1C=C[C@]2(C=C1)CP2
Barrier: 64 ± 1 kcal/mol

Reactant: Nc1ccc(CP)cc1
Product: NC1=CC2PCC2=CC1
Barrier: 79 ± 1 kcal/mol

Reactant: Nc1ccc(CP)cc1
Product: N=C1C=CC(CP)=CC1
Barrier: 81 ± 1 kcal/mol

Reactant: Nc1ccc(CP)cc1
Product: N=C1C=CC(CP)C=C1
Barrier: 109 ± 1 kcal/mol